Calculated reactions, lowest barriers found (gas phase, no zero-point energy; products apart; closed-shell steps only)

product, barrier, reaction energy (kcal/mol)

Reactions of CCC#CC(C)C(C)(C)N
CCC#CC(C)=C(C)C.N	67.6 ± 0.7	12.4 ± 0.7
CC/C=C1/NC(C)(C)C1C	76.2 ± 0.7	-7.3 ± 0.7
CCC1=CC(C)C(C)(C)N1	84.7 ± 0.8	-27.1 ± 0.7
C=C=C(C)C(C)C(C)(C)N	86.6 ± 2.1	2.7 ± 0.7
CC(C)=N.CCC#CCC	94.2 ± 0.7	16.9 ± 0.7
CCC#C[C@@H](C)[C@H](C)CN	119.2 ± 0.7	4.9 ± 0.7
Reactions of O=CC/C(OO)=C(/O)CO
O.O=CCC(=O)C(=O)CO	6.0 ± 0.4	-60.9 ± 0.4
C=C(O)/C(=C\C=O)OO.O	57.1 ± 0.4	7.2 ± 0.4
OCC1(O)OCC=C1OO	59.8 ± 0.4	-1.7 ± 0.4
Reactions of CC(C)(NN)C1(C)CO1
CC(C=O)C(C)(C)NN	58.3 ± 2.1	-19.2 ± 0.6
C=C(CO)C(C)(C)NN	62.3 ± 0.6	-6.3 ± 0.6
C.C/C(=N\N)C1(C)CO1	100.6 ± 0.6	7.8 ± 0.6
Reactions of NSC(N)(F)ON1NO1
NSC(N)(F)O/N=[NH+]\[O-]	29.0 ± 2.1	-42.1 ± 0.6
F.N=C(ON1NO1)SN	35.1 ± 0.6	8.6 ± 0.6
NSC(N)(F)O/N=N/O	60.4 ± 0.7	-49.5 ± 0.7
Reactions of C=N[C@@]1(/C(C)=N/C)C[C@@H]1F
C/N=C(C)/C(/C=C/F)=N/C	49.6 ± 0.7	-13.1 ± 0.7
C=C(F)C(=N\C)/C(C)=N/C	51.0 ± 0.7	-11.5 ± 0.7
C=NC(/C=C/F)=C(\C)NC	56.2 ± 0.7	-5.9 ± 0.7
C=N[C@]1(C)N(C)[C@]12C[C@@H]2F	65.8 ± 0.7	22.0 ± 0.7
C=NC1(/C(C)=N/C)C=C1.F	78.5 ± 0.7	35.1 ± 0.7
Reactions of CC(C)(N)NNCCOCS
C=S.CC(C)(N)NNCCO	38.8 ± 0.8	17.2 ± 0.8